Calculated relative energies of isomers, kcal/mol (gas phase, no zero-point energy; best shapes found; ±0.6 kcal/mol)

isomer,energy
C=C/C(=C/NC)C(C)=O,0.0
C=CC1=CNCC1(C)O,1.5
C=C[C@@]12CNC[C@]1(C)O2,14.8
C[C@@]1(O)CN[C@@H]2CC=C21,29.6